Loss of formaldehyde, calculated reaction energy and barrier (gas phase, no zero-point energy; products apart; closed-shell steps only)

reaction energy, barrier in eV
- CCC(C)(CCO)NN → C=O.CCC(C)(C)NN: +0.88 ± 0.03, 3.81 ± 0.03
- CNCC(=O)C#CCO → C#CC(=O)CNC.C=O: +0.90 ± 0.03, 3.72 ± 0.03
- C=C1C=C(OC)CCC1(C)Br → C=C1C=CCCC1(C)Br.C=O: +0.74 ± 0.03, 4.52 ± 0.03
- CC(CO)C(P)=C=CO → C=O.CCC(P)=C=CO: +0.87 ± 0.03, 3.84 ± 0.03
- CCC(/C=C/OC)OC → C=O.CC/C=C\COC: +0.77 ± 0.02, 2.31 ± 0.02
- COC(=O)C(C)CCF → C=O.CC([C]O)CCF: +3.91 ± 0.03, 4.68 ± 0.03
- CC(C)(Cl)C(O)CCO → C=O.CC(O)C(C)(C)Cl: +0.82 ± 0.03, 4.13 ± 0.03
- COC(C)(N)C#CC(C)=O → C=O.CC(=O)C=C=C(C)N: +0.28 ± 0.03, 1.76 ± 0.03
- C=C(CSCO)C(C)Br → C=C(CS)C(C)Br.C=O: +0.84 ± 0.03, 2.35 ± 0.03
- C[C@@]1(CO)CC[C@H](S)S1 → C=O.C[C@H]1CC[C@H](S)S1: +0.98 ± 0.03, 4.10 ± 0.03
- O=CC1CCC=C1F → C=O.FC1=CCC=C1: +1.15 ± 0.02, 2.63 ± 0.03
- C[C@@H]1C(=S)[C@H]1CO → C=O.CC1C=C1S: +1.58 ± 0.02, 2.25 ± 0.02
- C=CC(OC)OC(=C)C → C=C(C)O/C=C\C.C=O: +0.48 ± 0.02, 2.11 ± 0.02